Computed reactant, transition state and product (gas phase, no zero-point energy; from a machine-learned potential, ±0.6 kcal/mol)

S=C1CC(CCBr)C1 → SC1=CC(CCBr)C1

Reactant (Å):
S -1.06 -3.68 -0.73
C -0.74 -2.12 -0.50
C -1.11 -0.85 -1.25
C 0.10 -0.16 -0.56
C -0.11 1.22 0.01
C 1.11 1.69 0.78
Br 0.83 3.45 1.56
C 0.17 -1.35 0.44
H -2.05 -0.45 -0.88
H -1.13 -0.91 -2.33
H 0.97 -0.18 -1.22
H -0.33 1.93 -0.79
H -0.98 1.21 0.68
H 1.98 1.78 0.13
H 1.34 1.03 1.61
H -0.36 -1.12 1.37
H 1.12 -1.81 0.67

Transition state (Å), 57.3 kcal/mol above it:
S -1.45 -3.52 -0.24
C -0.70 -1.98 -0.40
C -1.00 -0.78 -1.31
C 0.23 -0.06 -0.68
C -0.07 1.21 0.10
C 1.14 1.66 0.89
Br 0.76 3.30 1.87
C 0.47 -1.33 0.10
H -1.97 -0.30 -1.16
H -0.88 -1.04 -2.36
H 1.02 0.12 -1.41
H -0.38 1.99 -0.59
H -0.90 1.03 0.78
H 1.98 1.89 0.24
H 1.44 0.93 1.63
H -1.10 -1.79 0.68
H 1.18 -1.63 0.86

Product (Å), at +5.8 kcal/mol:
S -1.41 -3.36 0.37
C -0.69 -1.83 -0.06
C -1.13 -0.74 -1.00
C 0.22 -0.05 -0.64
C 0.10 1.30 0.05
C 1.44 1.74 0.60
Br 1.30 3.47 1.50
C 0.48 -1.25 0.25
H -2.02 -0.19 -0.69
H -1.23 -1.05 -2.04
H 0.90 0.02 -1.50
H -0.27 2.05 -0.66
H -0.63 1.23 0.86
H 2.18 1.88 -0.18
H 1.81 1.05 1.35
H -2.63 -3.06 -0.09
H 1.32 -1.54 0.88

Changing bonds at start, saddle and product (Å; atoms numbered as listed): C8-H16 1.09, 1.74, 3.62; S1-H16 3.38, 1.99, 1.34


COC(=C=O)OCN → C=N.COC(=O)C=O

Reactant (Å):
C 0.37 -2.32 -0.69
O -0.35 -1.10 -0.81
C 0.41 0.00 -0.54
C 1.58 -0.02 0.08
O 2.69 -0.01 0.48
O -0.18 1.19 -0.81
C -1.24 1.53 0.14
N -0.80 1.88 1.44
H -0.32 -3.11 -0.94
H 1.22 -2.33 -1.37
H 0.73 -2.46 0.34
H -1.92 0.69 0.19
H -1.73 2.38 -0.33
H -0.36 1.10 1.91
H -0.16 2.67 1.43

Transition state (Å), 23.6 kcal/mol above it:
C 0.75 -2.16 -0.16
O -0.15 -1.19 -0.70
C 0.39 0.04 -0.88
C 1.36 0.50 0.13
O 2.54 0.64 0.22
O -0.30 0.90 -1.46
C -1.59 1.73 0.12
N -0.98 1.31 1.20
H 0.23 -3.11 -0.19
H 1.67 -2.21 -0.74
H 1.00 -1.91 0.88
H -2.52 1.27 -0.20
H -1.27 2.65 -0.33
H -1.36 0.44 1.56
H 0.13 1.18 1.08

Product (Å), at -23.4 kcal/mol:
C 0.73 -1.92 -0.22
O 0.36 -0.98 -1.24
C 0.58 0.32 -1.07
C 1.52 0.83 0.02
O 2.43 0.20 0.49
O 0.11 1.14 -1.82
C -2.09 1.14 0.47
N -1.10 0.68 1.13
H 0.15 -2.81 -0.43
H 1.79 -2.13 -0.27
H 0.47 -1.53 0.76
H -3.04 1.39 0.92
H -1.97 1.28 -0.60
H -1.33 0.59 2.12
H 1.32 1.88 0.26

Changing bonds at start, saddle and product (Å; atoms numbered as listed): O6-C7 1.46, 2.20, 3.17; N8-H15 1.01, 1.13, 2.84; C4-H15 3.47, 1.69, 1.10


CCCC(=O)C1(Br)CCCC1 → Br.CCCC(=O)C1=CCCC1 (loss of hydrogen bromide)

Reactant (Å):
C -2.77 -0.61 -1.01
C -2.53 0.86 -1.33
C -1.36 1.44 -0.53
C -0.04 0.80 -0.91
O 0.19 0.44 -2.04
C 0.98 0.55 0.20
Br 1.32 2.31 1.04
C 2.31 -0.07 -0.27
C 2.58 -1.25 0.68
C 1.70 -0.99 1.90
C 0.44 -0.40 1.28
H -2.93 -0.75 0.06
H -3.64 -0.99 -1.54
H -1.91 -1.21 -1.31
H -3.42 1.44 -1.10
H -2.33 0.99 -2.39
H -1.53 1.35 0.54
H -1.25 2.51 -0.74
H 3.10 0.67 -0.23
H 2.20 -0.38 -1.30
H 3.64 -1.34 0.93
H 2.28 -2.18 0.20
H 2.17 -0.25 2.55
H 1.51 -1.88 2.49
H -0.12 -1.19 0.77
H -0.22 0.09 1.99

Transition state (Å), 47.8 kcal/mol above it:
C -2.79 -0.47 -0.90
C -2.51 0.99 -1.23
C -1.26 1.53 -0.53
C -0.03 0.82 -1.02
O 0.28 0.79 -2.20
C 0.82 -0.00 -0.08
Br 1.73 2.51 0.91
C 2.14 -0.37 -0.37
C 2.60 -1.40 0.65
C 1.68 -1.11 1.84
C 0.38 -0.61 1.20
H -2.90 -0.61 0.17
H -3.70 -0.82 -1.39
H -1.97 -1.11 -1.24
H -3.36 1.61 -0.94
H -2.38 1.11 -2.31
H -1.35 1.45 0.55
H -1.12 2.59 -0.76
H 2.33 0.75 0.13
H 2.51 -0.28 -1.38
H 3.66 -1.29 0.90
H 2.45 -2.40 0.25
H 2.10 -0.31 2.44
H 1.52 -1.98 2.48
H -0.26 -1.45 0.91
H -0.21 0.06 1.83

Product (Å), at +14.8 kcal/mol:
C -2.50 -0.87 -1.27
C -2.48 0.64 -1.45
C -1.46 1.33 -0.54
C -0.05 0.93 -0.94
O 0.41 1.30 -2.00
C 0.74 0.06 -0.03
Br 2.35 3.06 1.33
C 1.85 -0.59 -0.41
C 2.39 -1.46 0.68
C 1.66 -0.95 1.93
C 0.37 -0.28 1.40
H -2.73 -1.14 -0.24
H -3.24 -1.34 -1.91
H -1.53 -1.31 -1.51
H -3.47 1.04 -1.23
H -2.25 0.89 -2.48
H -1.65 1.08 0.50
H -1.53 2.41 -0.66
H 2.22 1.95 0.46
H 2.25 -0.53 -1.41
H 3.48 -1.40 0.77
H 2.16 -2.51 0.46
H 2.27 -0.19 2.42
H 1.46 -1.73 2.65
H -0.48 -0.97 1.42
H 0.10 0.59 1.99

Bond lengths, start to saddle to product (Å; atoms in order): C6-Br7 1.98, 2.85, 3.67; C8-H19 1.09, 1.24, 2.71; Br7-H19 2.74, 2.02, 1.42